Loss of hydrogen bromide, calculated barrier (electronic energies, gas phase; closed-shell steps only; from a machine-learned potential)

barrier in kcal/mol
N#CP(Br)C1=CN1 → Br.N#C/P=C1C=N/1: 31.5 ± 0.5
CCC1(Br)CCCCC1 → Br.CC=C1CCCCC1: 43.4 ± 0.6
OC(Br)C=C=CCS → Br.O/C=C/C#CCS: 35.4 ± 0.6
CCC(CC)(CS)CBr → Br.CCC1(CC)CC1S: 70.5 ± 0.6
NNCC(O)(Br)C(O)O → Br.NNCC(=O)C(O)O: 34.7 ± 0.6
CCC(Br)[SiH2]C → Br.CC/C=[SiH]/C: 67.3 ± 2.0
CCC(Br)OC(C)(C)F → Br.C/C=C/OC(C)(C)F: 38.5 ± 0.6
CS[C@](C)(O)[C@](C)(N)Br → Br.CSC(C)(O)C(C)=N: 39.2 ± 0.6
CCC(Br)OC(C)(C)F → Br.C/C=C\OC(C)(C)F: 41.9 ± 0.6
OC(Br)C=C=CCS → Br.O=CC=C=CCS: 26.0 ± 0.6
C/C(CBr)=C(/N)O → Br.C=C(C)C(N)=O: 19.1 ± 0.5
CCC(Br)[SiH2]C → Br.C/C=C/[SiH2]C: 51.6 ± 0.5